Calculated relative energies of isomers, kJ/mol (electronic energies, gas phase; best shapes found)

C[C@H]1CN[C@@H](F)C1  0
C[C@H]1CN[C@H](F)C1  1 ± 2
C=NC(F)CCC  65 ± 2

C#C[C@]1(O)SCCN[C@H]1N  0
C#C/C(O)=C(\N)NCCS  35 ± 3
C#CC(=O)SCCNCN  36 ± 3
C=C=C(O)SCCNC=N  40 ± 3
C#CC(=O)C(N)NCCS  50 ± 3
C#CC(O)(C=N)SCCN  68 ± 3
C#C[C@](O)(S)[C@H](N)NC=C  81 ± 3
C=C=C(O)C(N)NCC=S  85 ± 3

CC[C@]1(CS)S[C@@]1(C)O  0
CC[C@]1([C@@](C)(O)S)CS1  8 ± 3
C/C=C(/CS)C(C)(O)S  36 ± 3

N#CC(N)(C=O)CS  0
N#C[C@]1(N)CS[C@H]1O  8 ± 2
N#C[C@]1(CS)N[C@@H]1O  69 ± 2
NC1(C=O)[C]NSC1  163 ± 2

CCCC1(Br)CCNC1=N  0
CCCC(Br)(C#N)CCN  46 ± 3
CCCC1(Br)[C]NNCC1  275 ± 3

C=C1OC(CCC)C1=O  0
C=C=C(O)C(=O)CCC  3 ± 2
C=C(O)C(O)=C=CCC  60 ± 2
C=C1OC(CCC)=C1O  89 ± 2

O=NC1=C[SiH2]C=C1  0
O=NC1=CC=[SiH]C1  47 ± 9
C1=CC2=NOC2[SiH2]1  49 ± 9
O=NC1=CC[SiH]=C1  71 ± 9

CCCB(ON)C(C)C  0
CCCB(C)C(C)ON  134 ± 3
CCC/[B-](C)=C(/C)O[NH3+]  335 ± 3

N#CC1CCC(=N)N1  0
N#CCCC(N)C#N  19 ± 2
N#C[C@H]1C[C@H](N)C1=N  108 ± 2
N#CC(N)CC=C=N  128 ± 2

C=C1CCC(C=O)S1  0
C=C1CC/C(=C\O)S1  35 ± 2
CC(=S)C/C=C/C=O  56 ± 2
S=C1CCC=COC1  72 ± 2
CC1=[S+]/C(=C\[O-])CC1  110 ± 2
C1=C2COCC(C1)S2  183 ± 2
O[C@H]1CC2=CC[C@@H]1S2  223 ± 2
C=C1[CH-]CC(C=O)[SH+]1  304 ± 2